Calculated relative energies of isomers, kcal/mol (electronic energies, gas phase; best shapes found; from a machine-learned potential, ±0.5 kcal/mol)

O=C1NCN1O < OC1=NCN1O < C=[NH+]/C([O-])=N/O < O=C1NC[NH+]1[O-]
0, 18, 22, 26